Calculated reactions, lowest barriers found (electronic energies, gas phase; products apart; ±0.6 kcal/mol)

Reactions of N=C1CC2CC(O)=C1O2
* NC1=C2OC(CC2=O)C1, barrier 16.9 kcal/mol, reaction energy -15.8 kcal/mol  ([1,5] hydrogen shift)
* N=C1C[C@H]2CC(=O)[C@@H]1O2, barrier 30.8 kcal/mol, reaction energy -52.3 kcal/mol  ([1,3] hydrogen shift)
* N#CCC1CC(O)=CO1, barrier 53.2 kcal/mol, reaction energy -45.6 kcal/mol
* N=C1CC2C=C(O)[C-]1[OH+]2, barrier 54.0 kcal/mol, reaction energy +28.4 kcal/mol  (hydrogen shift)
* NC1=C2OC(C=C2O)C1, barrier 64.3 kcal/mol, reaction energy +9.9 kcal/mol  ([1,5] hydrogen shift)

* * *

Reactions of CC1(S)N=C(N)CNO1
* CC1([S-])NC(=[NH2+])CNO1, barrier 36.0 kcal/mol, reaction energy +18.6 kcal/mol  ([1,3] hydrogen shift)
* CC(=S)/N=C(/N)CNO, barrier 40.8 kcal/mol, reaction energy +5.5 kcal/mol
* CC1=NC(=N)CNO1.S, barrier 49.8 kcal/mol, reaction energy +15.4 kcal/mol  (loss of hydrogen sulfide)
* CC1(S)NC(=N)CNO1, barrier 52.2 kcal/mol, reaction energy +5.8 kcal/mol  ([1,3] hydrogen shift)